[1,4] hydrogen shift, calculated reaction energy (electronic energies, gas phase; closed-shell steps only; from a machine-learned potential)

reaction energy in kcal/mol
NC/N=N/C(N)=C=S → [NH-]/C(C#[S+])=N\NCN: 20.1 ± 2.1
CC(S)C(=C=CCl)N=O → CC([S-])C(/C=C/Cl)=[N+]=O: 6.4 ± 2.1
C=N/C(S)=C(\N)OC → C/N=C(\[S-])C(=[NH2+])OC: -5.8 ± 0.6
C=C(C(=O)O)N(C)S → C/C(C(=O)[O-])=[N+](/C)S: 14.3 ± 0.6
C=C(ON)N(C)C1CO1 → C/C(O[NH-])=[N+](/C)C1CO1: 25.1 ± 0.6
C/C=C/SC#C/C(C)=N\C → C=N/C(C)=C/[C]S/C=C/C: 25.8 ± 0.7
O=C1NCC1O → [O-]C1C[NH+]=C1O: 48.9 ± 0.4
NC1CNC1=O → [NH3+]C1CN=C1[O-]: 46.5 ± 0.4
N[C@H]1C=NC2=CNC[C@]21O → N[C@H]1CN=C2C=[NH+]C[C@]21[O-]: 42.1 ± 2.1
CC(N)C/C(Cl)=C/SS → C[C@H](N)C[C@@H](Cl)C=S=S: 8.6 ± 0.7
CSC1CNC1=O → C[SH+]C1CN=C1[O-]: 60.9 ± 0.5
CC(=O)[C@H]1NC(=O)[C@@H]1c1cccs1 → C/C([O-])=C1\NC(=O)C1C1=[S+]C=CC1: 64.4 ± 2.2